Computed barriers and reaction energies (electronic energies, gas phase; relative to separate molecules; products in contact; machine-learned potential)

CC(=O)/[CH:2]=[CH:1]/Br.[O+](=[O:3])[O-:4]>>CC(=O)[C@@H:2]1[C@@H:1](Br)[O:3]O[O:4]1
formed C1-O3, C2-O4
barrier 0.21 ± 0.04 eV, ΔE = -2.31 ± 0.04 eV

CC(=O)/C=[CH:1]/Br.[O+](=[O:2])[O-:3]>>CC(=O)/C=[C:1](/Br)[O:2]O[OH:3]
broken C1-H4; formed C1-O2, H4-O3
barrier 1.46 ± 0.09 eV, ΔE = -1.94 ± 0.03 eV

C=CCC(=O)[CH:2]=[CH2:1].[O+](=[O:3])[O-:4]>>C=CCC(=O)[CH:2]1[CH2:1][O:4]O[O:3]1
formed C1-O4, C2-O3
barrier 0.14 ± 0.02 eV, ΔE = -2.34 ± 0.02 eV

C=CC(=O)C[CH:1]=[CH2:2].[O+](=[O:3])[O-:4]>>C=CC(=O)C[CH:1]1[CH2:2][O:3]O[O:4]1
formed C1-O4, C2-O3
barrier 0.17 ± 0.07 eV, ΔE = -2.55 ± 0.09 eV

CC(=O)/[CH:1]=[CH:2]/N(C)C.[O+](=[O:3])[O-:4]>>CC(=O)[C@@H:1]1[C@@H:2](N(C)C)[O:4]O[O:3]1
formed C1-O3, C2-O4
barrier -0.14 ± 0.03 eV, ΔE = -2.10 ± 0.03 eV

CC(=O)/C=C/N(C)[CH3:1].O=[O+][O-:2]>>CC(=O)/C=C/[N+](C)=[CH2:1].[O-]O[OH:2]
broken C1-H3; formed H3-O2
barrier 0.38 ± 0.03 eV, ΔE = 0.17 ± 0.09 eV

CN(C)/C=C/C(=O)[CH3:1].[O+](=[O:2])[O-:3]>>CN(C)/C=C/C(=O)[CH2:1][O:2]O[OH:3]
broken C1-H4; formed C1-O2, H4-O3
barrier 1.13 ± 0.09 eV, ΔE = -1.96 ± 0.03 eV

CC(=O)N/[CH:1]=[CH:2]/C(C)=O.[O+](=[O:3])[O-:4]>>CC(=O)N[C@@H:1]1[C@@H:2](C(C)=O)[O:3]O[O:4]1
formed C1-O4, C2-O3
barrier 0.17 ± 0.04 eV, ΔE = -2.13 ± 0.04 eV

CC(=O)/[CH:1]=C/[NH:2]C(C)=O.[O+](=[O:3])[O-:4]>>CC(=O)[CH:1](/C=[N:2]/C(C)=O)[O:3]O[OH:4]
broken N2-H5; formed C1-O3, H5-O4
barrier 0.33 ± 0.09 eV, ΔE = -1.24 ± 0.04 eV

CC(=O)N/C=C/C(=O)[CH3:1].[O+](=[O:2])[O-:3]>>CC(=O)N/C=C/C(=O)[CH2:1][O:2]O[OH:3]
broken C1-H4; formed C1-O2, H4-O3
barrier 1.23 ± 0.09 eV, ΔE = -1.69 ± 0.04 eV

CC(=O)/C=C/N[C:1](C)=[O:2].[O+](=[O:3])[O-:4]>>CC(=O)/C=C/N[C:1]1(C)[O:2][O:3]O[O:4]1
formed C1-O4, O2-O3
barrier 1.35 ± 0.04 eV, ΔE = 0.82 ± 0.04 eV

C=C/[CH:1]=[CH:2]/C(C)=O.[O+](=[O:3])[O-:4]>>C=C[C@H:1]1[C@H:2](C(C)=O)[O:3]O[O:4]1
formed C1-O4, C2-O3
barrier 0.11 ± 0.02 eV, ΔE = -2.15 ± 0.02 eV

CC(=O)/C=C/[CH:2]=[CH2:1].[O+](=[O:3])[O-:4]>>CC(=O)/C=C/[CH:2]1[CH2:1][O:3]O[O:4]1
formed C1-O3, C2-O4
barrier 0.19 ± 0.02 eV, ΔE = -2.17 ± 0.02 eV

C=C/C=C/C(=O)[CH3:1].[O+](=[O:2])[O-:3]>>C=C/C=C/C(=O)[CH2:1][O:2]O[OH:3]
broken C1-H4; formed C1-O2, H4-O3
barrier 1.35 ± 0.09 eV, ΔE = -1.68 ± 0.02 eV

CC(=O)/[CH:2]=[CH:1]/[SiH3].[O+](=[O:3])[O-:4]>>CC(=O)[C@@H:2]1[C@@H:1]([SiH3])[O:4]O[O:3]1
formed C1-O4, C2-O3
barrier 0.07 ± 0.03 eV, ΔE = -2.21 ± 0.03 eV

O=C(/C=C/[SiH3])[CH3:1].[O+](=[O:2])[O-:3]>>O=C(/C=C/[SiH3])[CH2:1][O:2]O[OH:3]
broken C1-H4; formed C1-O2, H4-O3
barrier 1.27 ± 0.09 eV, ΔE = -1.71 ± 0.03 eV

CC(=O)/[CH:1]=C/[SiH3].[O+](=[O:2])[O-:3]>>CC(=O)/[C:1](=C/[SiH3])[O:2]O[OH:3]
broken C1-H4; formed C1-O2, H4-O3
barrier 1.41 ± 0.09 eV, ΔE = -2.09 ± 0.03 eV